Isomers by computed energy, kcal/mol (gas phase, electronic energies; best shapes found; ±0.5 kcal/mol)

CC1CCC(=O)CC1  0
C[C@@H]1C(=O)CC[C@@H]1C  3
C=CC(=O)CCCC  21
C=C=C(O)CCCC  47

---

CC(=O)CC1(O)CCOC1  0
C[C@@]1(O)C[C@]2(O)CO[C@H]1C2  0
CCOCC(=O)CC(C)=O  7
C=CC(O)(CO)CC(C)=O  7
COCCC(=O)CC(C)=O  8
C/C(O)=C/C1(O)CCOC1  9